Isomers by computed energy, kcal/mol (gas phase, no zero-point energy; best shapes found)

isomer,energy
Oc1ccsn1,0.0
O=c1ccs[nH]1,5.3 ± 0.4
[O-]C1=N[S+]=CC1,31.4 ± 0.4
O=C1NC1C=S,47.0 ± 0.4
[O-]C1=CC=[SH]#[N+]1,47.5 ± 0.4
O=C1C[C]SN1,48.9 ± 0.5
OC1=C=CSN1,53.4 ± 0.4

---

isomer,energy
C[C@@H]1C=NN(CN)C[C@@]1(N)F,0.0
C[C@@H]1[C@H]2NCN(C[C@@]1(N)F)N2,1.7 ± 0.8
CC/C=N\N(CN)CC(=N)F,21.4 ± 0.8

---

isomer,energy
C[C@@]1(Cl)N=C(N)[C@H](N)O1,0.0
C[C@@]1(Cl)NC(=N)[C@H](N)O1,4.5 ± 0.6
C=C(Cl)NC(=N)C(N)O,26.1 ± 0.6

---

isomer,energy
CC1N=C(Cl)C=C1Cl,0.0
C#CC(C)N=C(Cl)Cl,41.8 ± 0.6
C#C[C-](C)[NH+]=C(Cl)Cl,73.6 ± 0.6

---

isomer,energy
C/N=C(O)/C(=C\N)C(C)=P,0.0
C=C(P)/C(C=N)=C(\O)NC,3.9 ± 0.7
C=C(P)C(=C/N)/C(O)=N/C,3.9 ± 0.7

---

isomer,energy
C=C(OC)C(C)(O)C(=O)SN,0.0
CC/C(OC)=C(/O)C(=O)SN,1.3 ± 0.8
C=C(OC)/C(O)=C(\OC)SN,34.1 ± 0.8

---

isomer,energy
N#CN=C=Nc1ccccc1,0.0
N#C/N=C1/CC=CC=C1C#N,13.0 ± 0.8
N#CN=C=NC1=C=CC=CC1,75.7 ± 0.8
C=CC1=N/C(=N/C#N)C2C=C12,83.2 ± 0.8
C1=NC2=CC=CCC23N=C3N=1,95.3 ± 0.9

---

isomer,energy
O=COC1CCC=N1,0.0
C=C/N=C(\C)OC=O,15.3 ± 0.6
C=C(/N=C\C)OC=O,19.6 ± 0.6
CC1(OC=O)CC=N1,22.3 ± 0.6

---

isomer,energy
CO[C@@]1(C)S[C@]1(C)F,0.0
CO[C@@]1(C)S[C@@]1(C)F,3.0 ± 0.6
C=C(OC)C(C)(F)S,3.4 ± 0.6
CO[C@@]1(S)C[C@]1(C)F,15.8 ± 0.6

---

isomer,energy
C=NC(N)(C=S)C(C)=O,0.0
C=NC(N)(C=S)C(=C)O,13.5 ± 0.6
C=N[C@@]1(N)C(=C)O[C@@H]1S,19.6 ± 0.6